Computed reactions, easiest found (gas phase, electronic energies; reactants and products apart; closed-shell steps only)

# CCC1=C(C)CCCN1C

| product | barrier (kcal/mol) | reaction energy (kcal/mol) | kind |
|---|---|---|---|
| C=C.C=C(C)/C(CC)=N/C | 60 ± 1 | 35 ± 1 | retro-[4+2] cycloaddition |
| C=CCC(C)/C(CC)=N/C | 80 ± 1 | 13 ± 1 |  |

# CCC(=C=C(O)SC)OC

| product | barrier (kcal/mol) | reaction energy (kcal/mol) | kind |
|---|---|---|---|
| CCC#CC(=O)SC.CO | 35 ± 1 | 4 ± 1 | loss of methanol |
| CC/C(=C\C(=O)SC)OC | 42 ± 1 | -36 ± 1 | [1,3] hydrogen shift |
| C=O.CCC#CC(O)SC | 55 ± 1 | 19 ± 1 | loss of formaldehyde |
| C=S.CCC(C#CO)OC | 57 ± 1 | 44 ± 1 |  |
| CC/C(OC)=C(/C)C(O)=S | 70 ± 1 | -28 ± 1 | [1,3] shift of a group |
| C=C.COC#CC(O)SC | 73 ± 1 | 44 ± 1 | loss of ethylene |

# C=C(O)C(C)(CN)CCC

| product | barrier (kcal/mol) | reaction energy (kcal/mol) | kind |
|---|---|---|---|
| CCCC(C)(CN)C(C)=O | 58 ± 1 | -12 ± 1 | [1,3] hydrogen shift |
| C=C=O.CCCC(C)CN | 91 ± 1 | 19 ± 1 | loss of ketene |
| CCC[C@]1(C)CNC[C@@H]1O | 107 ± 1 | -5 ± 1 |  |
| CCC[C@]1(C)CNC[C@H]1O | 112 ± 1 | -5 ± 1 |  |
| C[C@H]1C[C@@H](O)[C@](C)(CN)C1 | 119 ± 1 | -14 ± 1 |  |

# CC#COC(=S)/C(C)=C/C

| product | barrier (kcal/mol) | reaction energy (kcal/mol) | kind |
|---|---|---|---|
| CC(=C=O)C(C)C(C)=C=S | 33 ± 1 | -24 ± 1 | [3,3] sigmatropic shift |

# O=C/N=C/CCl.O=C1CP(O)C1

| product | barrier (kcal/mol) | reaction energy (kcal/mol) | kind |
|---|---|---|---|
| OC(/N=C/CCl)OC1=CP(O)C1 | 34 ± 1 | 0 ± 1 | addition |
| O=C=NC(CCl)C1(O)CP(O)C1 | 41 ± 1 | -31 ± 1 | addition |

# CC#COC(C)C(=O)CS

| product | barrier (kcal/mol) | reaction energy (kcal/mol) | kind |
|---|---|---|---|
| C=CC(=O)CS.CC=C=O | 33 ± 1 | -12 ± 1 |  |
| C/C=C(\CS)OC(C)=C=O | 37 ± 1 | -9 ± 1 | [3,3] sigmatropic shift |
| C[C@H]1[C]O[C@H](C)C(=O)CS1 | 38 ± 1 | 12 ± 1 |  |
| C[C@H]1O[C][C@@H](C)SCC1=O | 46 ± 2 | 8 ± 1 |  |
| C=CC(=O)CS.CC#CO | 57 ± 2 | 17 ± 1 |  |
| CC#CO/C(C)=C(/O)CS | 73 ± 1 | 9 ± 1 | [1,3] hydrogen shift |
| C=S.CC#COC(C)C=O | 77 ± 2 | 32 ± 1 |  |

# N[C@H](O)O[C@H](O)OC=O

| product | barrier (kcal/mol) | reaction energy (kcal/mol) | kind |
|---|---|---|---|
| NC(O)OC=O.O=CO | 16 ± 1 | -1 ± 1 | loss of formic acid |
| NC(O)O.O=COC=O | 46 ± 1 | 10 ± 1 |  |
| N=COC(O)OC=O.O | 56 ± 1 | 12 ± 1 | loss of water |

# COCCOP(=O)(O)OC

| product | barrier (kcal/mol) | reaction energy (kcal/mol) | kind |
|---|---|---|---|
| COCCOP(=O)([O-])[OH+]C | 41 ± 1 | 29 ± 1 | [1,3] hydrogen shift |
| COCC[OH+]P(=O)([O-])OC | 45 ± 1 | 25 ± 1 | [1,3] hydrogen shift |
| COCCOP1(O)(O)CO1 | 65 ± 1 | 43 ± 1 |  |
| CO.COP1(=O)OCCO1 | 68 ± 1 | 14 ± 1 | loss of methanol |
| COP1(O)(OC)OCCO1 | 77 ± 1 | 11 ± 1 |  |